Computed reactions, easiest found (electronic energies, gas phase; products apart; closed-shell steps only; machine-learned potential, ±0.6 kcal/mol)

# CCC(S)(Cl)C(=N)CN

| product | barrier (kcal/mol) | reaction energy (kcal/mol) | kind |
|---|---|---|---|
| CCC(=S)C(=N)CN.Cl | 39 | 10 | loss of hydrogen chloride |
| CCC(S)(Cl)/C(N)=C\N | 83 | 4 | [1,3] hydrogen shift |
| CCC1(Cl)SC1=N.CN | 87 | 28 | loss of methylamine |
| CC.N=C(CN)C(=S)Cl | 88 | 19 | loss of ethane |
| CC(Cl)(CS)C(=N)CN | 95 | -3 |  |

* * *

# C=C[C@@H](O/C=C/OC(C)=O)[C@@H]1CO1

| product | barrier (kcal/mol) | reaction energy (kcal/mol) | kind |
|---|---|---|---|
| CC(=O)O[C@@H](C=O)C/C=C\[C@@H]1CO1 | 31 | -21 | [3,3] sigmatropic shift |

* * *

# C/C=N/C#CC(=O)F

| product | barrier (kcal/mol) | reaction energy (kcal/mol) | kind |
|---|---|---|---|
| C/C=N/C(F)=C=C=O | 54 | 4 | [1,3] shift of a group |
| CC1N=C=C=C(F)O1 | 55 | 48 | ring closure (ring of 6) |
| C=CNC#CC(=O)F | 70 | 3 | [1,3] hydrogen shift |

* * *

# C=CC(C#CC)O/C=C/CN

| product | barrier (kcal/mol) | reaction energy (kcal/mol) | kind |
|---|---|---|---|
| C=CC=C=C(C)C(C=O)CN | 29 | -24 | [3,3] sigmatropic shift |
| CC#C/C=C/CC(C=O)CN | 32 | -23 | [3,3] sigmatropic shift |
| C#C.CC=C=CO/C=C/CN | 75 | 42 | loss of acetylene |
| CC1C=CC(O/C=C/CN)=C1 | 81 | -35 |  |

* * *

# CC(=N)C(C)(N)O

| product | barrier (kcal/mol) | reaction energy (kcal/mol) | kind |
|---|---|---|---|
| CC(=N)C(C)=O.N | 41 | 8 | loss of ammonia |
| CC(=N)C(C)=N.O | 55 | 11 | loss of water |
| C=C(N)C(C)=N.O | 58 | 12 | loss of water |
| C=C(N)C(C)(N)O | 72 | 4 | [1,3] hydrogen shift |
| CC(N)=O.CC=N | 77 | 2 |  |

* * *

# C[C@@H]1NC(C)(C)C[C@@]1(O)CN

| product | barrier (kcal/mol) | reaction energy (kcal/mol) | kind |
|---|---|---|---|
| CCNC(C)(C)CC(=O)CN | 86 | 10 |  |
| CC(C)=N[C@@H](C)[C@](C)(O)CN | 107 | 10 |  |
| CC(NC(C)(C)C)/C(O)=C/N | 108 | 16 |  |

* * *

# NC(N)=C(F)Cl

| product | barrier (kcal/mol) | reaction energy (kcal/mol) | kind |
|---|---|---|---|
| N=C(N)C(F)Cl | 49 | -10 | [1,3] hydrogen shift |
| [NH-]/C([NH3+])=C(/F)Cl | 56 | 46 | [1,3] hydrogen shift |

* * *

# CCOC(O)(S)C(C)=N

| product | barrier (kcal/mol) | reaction energy (kcal/mol) | kind |
|---|---|---|---|
| CC(=N)C(O)=S.CCO | 35 | 5 | loss of ethanol |
| CCOC(=O)C(C)=N.S | 36 | -5 | loss of hydrogen sulfide |
| CCOC(=S)C(C)=N.O | 41 | 2 | loss of water |
| CC(=N)C(=O)S.CCO | 42 | 5 | loss of ethanol |
| C=C(N)C(O)(S)OCC | 72 | 4 | [1,3] hydrogen shift |